Calculated reactions and barriers (gas phase, electronic energies; closed-shell steps only; machine-learned potential, ±0.7 kcal/mol)

CC[C@@:1]1(C)[C@@H](SC)[C@@H:2]1[NH2:3]>>CC[C@@H:1](C)[C@@H](SC)[CH:2]=[NH:3]
broken C1-C2, N3-H4; formed C1-H4
Ea = 85.7 kcal/mol; reaction energy -10.2 kcal/mol